Easiest reactions found, calculated (gas phase, electronic energies; products apart; machine-learned potential)

reaction, barrier, reaction energy (kcal/mol)
CCCON=C=NCSCC >> CCC=O.CCSCNC#N  36.5 ± 0.8  -40.4 ± 0.8
CCCON=C=NCSCC >> C=CC.CCSC/N=C\N=O  65.6 ± 0.8  +26.4 ± 2.1